Computed reactions and their energies (electronic energies, gas phase; relative to separate molecules; products apart, ions in contact; closed-shell steps only; machine-learned potential)

reactant: B/C(=C/C)C(=C)O
product: B/C(C=C)=C(/C)O
reaction energy: -29 ± 2 kJ/mol

reactant: B/C(=C/C)C(=C)O
product: BC1=C(O)CC1C
reaction energy: -3 ± 2 kJ/mol

reactant: B/C(=C/C)C(=C)O
product: BO.C=C=C=CC
reaction energy: +38 ± 2 kJ/mol

reactant: B/C(=C/C)C(=C)O
product: B/C(=C/C)C(C)=O
reaction energy: -50 ± 2 kJ/mol


reactant: CCC1CCCN1C
product: C/C=C/CCCNC
reaction energy: +62 ± 2 kJ/mol

reactant: CCC1CCCN1C
product: C/C=C\CCCNC
reaction energy: +66 ± 2 kJ/mol

reactant: CCC1CCCN1C
product: C=NCCCCCC
reaction energy: +45 ± 2 kJ/mol


reactant: [C-]#[N+]/C=N/C(=S)C#N
product: [C-]#[N+][C]/N=C(\S)C#N
reaction energy: +144 ± 2 kJ/mol

reactant: [C-]#[N+]/C=N/C(=S)C#N
product: N#CC(=S)/N=C1C=N\1
reaction energy: +80 ± 2 kJ/mol


reactant: COCO/C(C)=[NH+]\CC#N
product: C=O.CO/C(C)=[NH+]\CC#N
reaction energy: +30 ± 3 kJ/mol


reactant: C/C(C=O)=C/O.N=C1S[C@@H]2S[C@H]12
product: C[C@H](C=O)[C@@H](O)/N=C1\S[C@@H]2S[C@H]12
reaction energy: -48 ± 4 kJ/mol

reactant: C/C(C=O)=C/O.N=C1S[C@@H]2S[C@H]12
product: CC(C=O)(C=O)N[C@H]1S[C@@H]2S[C@@H]21
reaction energy: -25 ± 4 kJ/mol


reactant: C=C1COC(C)=C(C=O)CO1
product: C=C1COC(=C)/C(=C\O)CO1
reaction energy: +58 ± 2 kJ/mol

reactant: C=C1COC(C)=C(C=O)CO1
product: C=C1CC(C=O)(C(C)=O)CO1
reaction energy: -62 ± 2 kJ/mol

reactant: C=C1COC(C)=C(C=O)CO1
product: C=C(C=O)C1(C)CC(=O)CO1
reaction energy: -72 ± 2 kJ/mol

reactant: C=C1COC(C)=C(C=O)CO1
product: C#CCO/C(C)=C(/C=O)CO
reaction energy: +132 ± 2 kJ/mol

reactant: C=C1COC(C)=C(C=O)CO1
product: C=C(C=O)OC/C(C=O)=C/C
reaction energy: +13 ± 2 kJ/mol


reactant: C/C(CS)=C(\CF)ON
product: C[C@@]1([C@@H](CF)ON)CS1
reaction energy: -18 ± 3 kJ/mol

reactant: C/C(CS)=C(\CF)ON
product: C=C(ON)/C(C)=C/S.F
reaction energy: +21 ± 3 kJ/mol


reactant: O=C1NN=C2SC12
product: O=C1C=C([S-])N=[NH+]1
reaction energy: -71 ± 9 kJ/mol

reactant: O=C1NN=C2SC12
product: [O-]C1=C[S+]=C=NN1
reaction energy: +45 ± 9 kJ/mol

reactant: O=C1NN=C2SC12
product: O=C1N[N+]#CC1[S-]
reaction energy: +119 ± 9 kJ/mol

reactant: O=C1NN=C2SC12
product: OC1=NN=C2SC12
reaction energy: +57 ± 2 kJ/mol


reactant: C=COC/C=N/CCOP
product: C=CN(CC=O)CCOP
reaction energy: -30 ± 3 kJ/mol

reactant: C=COC/C=N/CCOP
product: C=C=NCCOP.CC=O
reaction energy: +48 ± 3 kJ/mol

reactant: C=COC/C=N/CCOP
product: C=CO/C=C/NCCOP
reaction energy: +25 ± 3 kJ/mol

reactant: C=COC/C=N/CCOP
product: C#C.OC/C=N/CCOP
reaction energy: +141 ± 3 kJ/mol

reactant: C=COC/C=N/CCOP
product: C=C=NCCOP.C=CO
reaction energy: +87 ± 3 kJ/mol


reactant: C/C=C(SC)\C(N)=N\C
product: C=C/C(SC)=C(/N)NC
reaction energy: +25 ± 3 kJ/mol


reactant: C[C@@H]1C=C[C@H]2CN12
product: CC1=NCC=CC1
reaction energy: -94 ± 2 kJ/mol

reactant: C[C@@H]1C=C[C@H]2CN12
product: CC1=CC=CCN1
reaction energy: -86 ± 2 kJ/mol

reactant: C[C@@H]1C=C[C@H]2CN12
product: CC1CC=CC=N1
reaction energy: -85 ± 2 kJ/mol


reactant: CO[C@@H]1[C@@H]2C[C@@H]21.OC#COC=S
product: CO[C@]1([C@@H](O)[C]OC=S)[C@@H]2C[C@@H]21
reaction energy: -49 ± 4 kJ/mol

reactant: CO[C@@H]1[C@@H]2C[C@@H]21.OC#COC=S
product: CO[C@@H]1[C@@H]2C[C@]12[C@H]([C]O)OC=S
reaction energy: -91 ± 4 kJ/mol